Loss of methanol, calculated (gas phase, no zero-point energy; products apart; closed-shell steps only; from a machine-learned potential, ±0.03 eV)

(reaction energy; eV)
COC(N)(O)/C(N)=C/N | CO.N/C=C(\N)C(N)=O | -0.20
COC1(N)N=C(C)CS1 | CO.Cc1csc(N)n1 | 0.02
COC1(N)N=C(C)CS1 | CC1=NC(=N)SC1.CO | 0.47
CO[C@]1(N)CC[C@@H]1O | CO.N=C1CCC1O | 0.81
COC(N)(O)/C(N)=C/N | CO.N=C(O)/C(N)=C/N | 0.40
CCNNC(C)OC | C/C=N/NCC.CO | 0.41
C=C(C)C(C)(CCS)OC | C=C(C)C(=C)CCS.CO | 0.56
COC(C)PCS | C=CPCS.CO | 0.73
C=C[C@H](OC)[C@@H](C)Br | C=C/C=C(/C)Br.CO | 0.54
C=C[C@H](OC)[C@@H](C)Br | C=C=CC(C)Br.CO | 1.19